Computed reactions, easiest found (gas phase, electronic energies; relative to separate molecules; ±3 kJ/mol)

Reactant: BC.N=Cc1ccncc1
Product: CBC1C=NC=C/C1=C/N
Barrier: 122 kJ/mol
Reaction energy: -36 kJ/mol